Calculated relative energies of isomers, kcal/mol (gas phase, no zero-point energy; best shapes found; machine-learned potential, ±0.6 kcal/mol)

C/N=C/[C@H](C)[C@@](N)(F)SC  0.0
CN[C@@H]1N[C@](F)(SC)[C@H]1C  11.3
C=C[C@H](NC)N[C@H](F)SC  17.7

C/C(CC=O)=N\C(C)F  0.0
C=C(CCO)/N=C(/C)F  3.1
C=C(CCO)/N=C(\C)F  4.0
C=C1CCON1C(C)F  35.4

NB1SC(=O)N=C1O  0.0
O=C1BNSC(=O)N1  32.0
O=C1N=C(O)BNS1  41.3
BNSC(=O)N=C=O  49.2
Oc1[bH-]n[s+]c(O)n1  58.1

CC1CCC(=O)/C1=N\O  0.0
CC1CCC(O)=C1N=O  14.2
C[C@@H]1CCC(=O)[C@@H]1N=O  18.0
CC(/C=N\O)CC=C=O  23.1
C[C@@H]1CC=C(O)[C@@H]1N=O  27.5